Computed reactions and their energies (gas phase, no zero-point energy; products apart; from a machine-learned potential, ±0.6 kcal/mol)

# C=C(F)C(C)(Cl)OCO
1. C/C(F)=C(/C)Cl.O=CO; ΔE = -11.7 kcal/mol
2. C=C(F)C(C)(O)Cl.C=O; ΔE = +14.1 kcal/mol
3. C[C@@]1(F)OCO[C@@]1(C)Cl; ΔE = -24.0 kcal/mol
4. C/C(Cl)=C(\F)CO.C=O; ΔE = +20.7 kcal/mol
5. C=C(F)C(=C)Cl.OCO; ΔE = +15.9 kcal/mol
6. C#CC(C)(Cl)OCO.F; ΔE = +29.2 kcal/mol